Substituent effects on [R]C1=CC(=O)C=CC1=O with silane (addition), calculated (electronic energies, gas phase; relative to separate molecules; closed-shell steps only; lowest routes found; ±0.8 kcal/mol)

R = formyl: O=CC1=CC(=O)C=CC1=O.[SiH4] → O=CC1C=C(O[SiH3])C=CC1=O

| R | barrier (kcal/mol) | reaction energy (kcal/mol) |
|---|---|---|
| cyclopropyl | 62.3 | -35.5 |
| carboxy | 62.3 | -41.4 |
| hydroxymethyl | 62.4 | -37.6 |
| dihydroxyboryl | 63.6 | -39.4 |
| formyl | 64.0 | -39.5 |
| chloro | 64.3 | -38.1 |
| 2-thienyl | 65.3 | -34.7 |